[2+1] cycloaddition, calculated barrier and reaction energy (gas phase, electronic energies; relative to separate molecules; from a machine-learned potential, ±0.7 kcal/mol)

(barrier, reaction energy; kcal/mol)
O1C2=C1[SiH2]2.O=C=C1OC1P → O=C=C1OC1[PH2]1C23OC12[SiH2]3: 4.3, -31.3
NCC1=CB1.O=C=NN=S → NCC12BC1[S+]2[N-]N=C=O: 8.9, 1.0
COCC1C=CCC1.[N-]=[N+]=N → COC[C@@H]1CC[C@@H]2[C@H]1N2N=N: 47.6, 7.6
C=[N+]=[N-].CS(=O)(=O)C1C=CCC1 → C=NN1[C@@H]2[C@H]1CC[C@H]2S(C)(=O)=O: 36.7, -6.3
C1=CCCC1.[N-]=[N+]=N → N=NN1[C@@H]2CCC[C@@H]21: 33.3, 7.3
C1=CCCC1.C=[N+]=[N-] → C=NN1[C@@H]2CCC[C@@H]21: 27.4, -7.9